Lowest calculated barriers found (electronic energies, gas phase; machine-learned potential, ±0.011 eV)

reactant: C=C[C@H]1C[C@H]1O
product: C/C=C\CC=O
barrier: 0.97 eV
reaction energy: -0.77 eV

reactant: C=C[C@H]1C[C@H]1O
product: C=CC(C)C=O
barrier: 3.10 eV
reaction energy: -0.78 eV